Calculated reaction energies (gas phase, electronic energies; relative to separate molecules; products apart, ions in contact; closed-shell steps only; machine-learned potential, ±3 kJ/mol)

Reactant: C/N=C(/CS)C1COCO1
Product: CN/C(=C/S)C1COCO1
Reaction energy: -12 kJ/mol

Reactant: C/N=C(/CS)C1COCO1
Product: C=N/C(=C/COCO)CS
Reaction energy: +33 kJ/mol

Reactant: C/N=C(/CS)C1COCO1
Product: C=N/C(=C\OCOC)CS
Reaction energy: +69 kJ/mol

Reactant: C/N=C(/CS)C1COCO1
Product: C=C(OCO)/C(CS)=N\C
Reaction energy: +15 kJ/mol

Reactant: C/N=C(/CS)C1COCO1
Product: C/N=C(\C=C\OCO)CS
Reaction energy: +16 kJ/mol

Reactant: CCC[C@H](N)[C@](F)(Br)C#CO
Product: CCC[C@H](N)[C@](F)(Br)C=C=O
Reaction energy: -136 kJ/mol

Reactant: CCC[C@H](N)[C@](F)(Br)C#CO
Product: Br.CCC/C(N)=C(\F)C#CO
Reaction energy: +51 kJ/mol

Reactant: CCC[C@H](N)[C@](F)(Br)C#CO
Product: CCCC(N)C(Br)=C=C=O.F
Reaction energy: -30 kJ/mol

Reactant: CCC[C@H](N)[C@](F)(Br)C#CO
Product: CCCC=N.OC=C=C(F)Br
Reaction energy: +74 kJ/mol

Reactant: CCC[C@H](N)[C@](F)(Br)C#CO
Product: CC/C=C/N.OC=C=C(F)Br
Reaction energy: +82 kJ/mol

Reactant: C#CC1=CCN1.CNS[SiH2]O
Product: C=C=C1NC[C@H]1[Si@@H](O)SNC
Reaction energy: -158 kJ/mol

Reactant: C#CC1=CCN1.CNS[SiH2]O
Product: C[NH+](/C=[C-]\C1=CCN1)S[SiH2]O
Reaction energy: +110 kJ/mol

Reactant: C#CC1=CCN1.CNS[SiH2]O
Product: CNS[SiH](O)C=C=C1CCN1
Reaction energy: -164 kJ/mol

Reactant: C/N=C/N(CO)[SiH2]C
Product: C[SiH2]N(C)/C=N/CO
Reaction energy: +14 kJ/mol

Reactant: C/N=C/N(CO)[SiH2]C
Product: C=O.CN/C=N/[SiH2]C
Reaction energy: +84 kJ/mol

Reactant: C/N=C/N(CO)[SiH2]C
Product: C=N/C=N/C.C[SiH2]O
Reaction energy: +57 kJ/mol

Reactant: C/N=C/N(CO)[SiH2]C
Product: C/N=C/N[SiH2]C.C=O
Reaction energy: +79 kJ/mol

Reactant: C/N=C/N(CO)[SiH2]C
Product: CN/C=N\C=O.C[SiH3]
Reaction energy: +133 kJ/mol

Reactant: C/N=C/N(CO)[SiH2]C
Product: C/N=C/O.C=N[SiH2]C
Reaction energy: +116 kJ/mol

Reactant: C=C(N)/C=C(\O)CCN
Product: C/C(N)=C\C(=O)CCN
Reaction energy: -43 kJ/mol

Reactant: C=C(N)/C=C(\O)CCN
Product: CC(=N)/C=C(\O)CCN
Reaction energy: -15 kJ/mol

Reactant: C=C(N)/C=C(\O)CCN
Product: NCCC(=O)[C@H]1C[C@@H]1N
Reaction energy: +22 kJ/mol

Reactant: C=C(N)/C=C(\O)CCN
Product: C=C(N)C=C=O.CCN
Reaction energy: +99 kJ/mol

Reactant: C=C(N)/C=C(\O)CCN
Product: C=C(N)/C=C(/C)O.C=N
Reaction energy: +93 kJ/mol

Reactant: BrC1=C[C@H]2N[C@H]2O1
Product: N=C/C=C\C(=O)Br
Reaction energy: -110 kJ/mol

Reactant: BrC1=C[C@H]2N[C@H]2O1
Product: BrC1C=CN=CO1
Reaction energy: -108 kJ/mol

Reactant: BrC1=C[C@H]2N[C@H]2O1
Product: N=C1C=CC(Br)O1
Reaction energy: -137 kJ/mol

Reactant: C/C(N)=C(/CSP)C(C)(N)Cl
Product: CC(=[NH2+])/C(CSP)=C(\C)N.[Cl-]
Reaction energy: -6 kJ/mol

Reactant: C/C(N)=C(/CSP)C(C)(N)Cl
Product: CC(=N)/C(CSP)=C(\C)N.Cl
Reaction energy: +42 kJ/mol

Reactant: S=C1[C@H]2CSC[C@@H]1OO2
Product: O=CCSCC=O.[C-]#[S+]
Reaction energy: -43 kJ/mol

Reactant: S=C1[C@H]2CSC[C@@H]1OO2
Product: O=CC(=S)C1CSCO1
Reaction energy: -203 kJ/mol

Reactant: S=C1[C@H]2CSC[C@@H]1OO2
Product: O=C1CSC[C@H]2O[C@@]12S
Reaction energy: -216 kJ/mol

Reactant: C=CC1(C=C)C[C@H](N)[C@H](N)O1
Product: C=CC(O)(C=C)CC(N)C=N
Reaction energy: +49 kJ/mol

Reactant: C=CC1(C=C)C[C@H](N)[C@H](N)O1
Product: C=C/C(=C/C)CC(N)C(N)=O
Reaction energy: -98 kJ/mol

Reactant: C=CC1(C=C)C[C@H](N)[C@H](N)O1
Product: C=C[C@]12C[C@H](N)[C@](N)(O1)[C@@H]2C
Reaction energy: +3 kJ/mol

Reactant: C=CC1(C=C)C[C@H](N)[C@H](N)O1
Product: C=C[C@]12CCN[C@H](O1)[C@@H](N)C2
Reaction energy: -44 kJ/mol

Reactant: C=CC1(C=C)C[C@H](N)[C@H](N)O1
Product: C#C.C/C=C1\C[C@H](N)[C@H](N)O1
Reaction energy: +145 kJ/mol

Reactant: C=CC1(C=C)C[C@H](N)[C@H](N)O1
Product: N[C@H]1C[C@H]2CCC=C2O[C@H]1N
Reaction energy: -85 kJ/mol

Reactant: C=CC1(C=C)C[C@H](N)[C@H](N)O1
Product: C=CC(C)(C=C)OC(N)C=N
Reaction energy: +72 kJ/mol

Reactant: C/C=C/N(C=O)COC
Product: C=N/C=C/C.COC=O
Reaction energy: +65 kJ/mol

Reactant: C/C=C/N(C=O)COC
Product: C/C=C/N(C)C=O.C=O
Reaction energy: +41 kJ/mol

Reactant: C/C=C/N(C=O)COC
Product: C=O.CC(C)/C=N/C=O
Reaction energy: +58 kJ/mol

Reactant: C/C=C/N(C=O)COC
Product: C/C=C/NCOC.[C-]#[O+]
Reaction energy: +59 kJ/mol

Reactant: C/C=C/N(C=O)COC
Product: C#CC.COC/N=C\O
Reaction energy: +185 kJ/mol

Reactant: CN1CC=NC1.NC=C=C(F)Br
Product: CN1CNC(/C(C=N)=C(\F)Br)C1
Reaction energy: -143 kJ/mol

Reactant: CN1CC=NC1.NC=C=C(F)Br
Product: CN1C[C@H]2/C(=C(/F)Br)[C@H](N)N2C1
Reaction energy: -119 kJ/mol

Reactant: CN1CC=NC1.NC=C=C(F)Br
Product: CN1C=N[C@H]([C@@](F)(Br)/C=C/N)C1
Reaction energy: -242 kJ/mol

Reactant: CN1CC=NC1.NC=C=C(F)Br
Product: CN1C=N[C@H]([C@@](F)(Br)/C=C\N)C1
Reaction energy: -242 kJ/mol

Reactant: NC1(F)OC/C(=C2/CS2)S1
Product: N=C(F)OC/C(S)=C1/CS1
Reaction energy: +35 kJ/mol

Reactant: NC1(F)OC/C(=C2/CS2)S1
Product: F.N=C1OC/C(=C2/CS2)S1
Reaction energy: +40 kJ/mol

Reactant: NC1(F)OC/C(=C2/CS2)S1
Product: N=C(F)OCC(=S)C1CS1
Reaction energy: +4 kJ/mol

Reactant: NC1(F)OC/C(=C2/CS2)S1
Product: C=C(SC(N)=O)C1(F)CS1
Reaction energy: -60 kJ/mol

Reactant: NC1(F)OC/C(=C2/CS2)S1
Product: N=C(F)S/C(CO)=C1\CS1
Reaction energy: +45 kJ/mol